Calculated reactions (electronic energies, gas phase; relative to the pair in contact; ±3 kJ/mol)

reactant: N(=[CH2:1])[CH2:2][Br:3].[O-][N+]([O-])=[CH2:4]
product: O=[N+]([O-])[CH2:4][CH2:1]N=[CH2:2].[Br-:3]
bonds: broken C2–Br3; formed C1–C4
barrier: 30 kJ/mol

reactant: C=[N+]([O-])[O-:4].N(=[CH2:1])[CH2:2][Br:3]
product: C=[N+]([O-])[O:4][CH2:1]N=[CH2:2].[Br-:3]
bonds: broken C2–Br3; formed C1–O4
barrier: 39 kJ/mol